Isomers by computed energy, kcal/mol (gas phase, no zero-point energy; best shapes found)

CC1OC=NO1 < O=CC/C=N\O < C1=NOCCO1 < C=CO/C=N\O < C[C@H]1O[C@H]1N=O
0.0, 4.2 ± 0.4, 9.7 ± 0.4, 22.1 ± 0.4, 38.9 ± 0.4

---

CC1PCCC(=C=O)C1=O < C[C@H]1PC[C@H](C=C=O)C1=O < CC1=C(O)C(C=C=O)CP1 < C[C@H]1PC=C[C@]1(O)C=C=O < C[C@H]1PC[C@@H]2C(=C=O)[C@]12O < C[C@H]1PC[C@H](C#CO)C1=O < C[C@H]1PC=C[C@]1(O)C#CO
0.0, 5.0 ± 0.7, 13.1 ± 0.7, 18.3 ± 0.7, 32.3 ± 0.7, 35.8 ± 0.7, 50.8 ± 0.7

---

CP1CCCN1 < CC1CNP1C < C=CP(C)NC < CC1N(C)P1C < C=P(=CC)NC
0.0, 17.5 ± 0.4, 20.6 ± 0.4, 27.0 ± 0.4, 53.3 ± 0.4

---

CCC1(C)SCC/C1=N\C < C/N=C1\CCSCC1(C)C < C/C=C(C)/C(CCS)=N/C < C=C(CC)/C(CCS)=N/C < CC/C(C)=C(\CC=S)NC ≈ CC/C(C)=C(/CC=S)NC
0.0, 0.7 ± 0.7, 17.5 ± 0.7, 19.3 ± 0.7, 23.9 ± 0.7, 23.9 ± 0.7

---

CC(C)/C(=C\O)C(C)O < CC[C@H](C=O)[C@@H](C)OC < CC/C(=C\O)C(C)OC < CC[C@]1(CO)CO[C@@H]1C
0.0, 3.5 ± 0.4, 10.1 ± 0.4, 12.4 ± 0.4

---

CC1=C(S)C(=O)SC1C < C[C@H]1C(=S)C(=O)S[C@H]1C < C=CSC(=O)/C(S)=C/C < C=CC(C)C(=S)C(=O)S < C=CC(C)C(=S)C(O)=S < CC(=S)C(C)C(=S)C=O < CC(=S)C(C)C(S)=C=O < C=CC(C)SC(O)=C=S
0.0, 11.4 ± 0.6, 30.0 ± 0.6, 33.3 ± 0.6, 34.4 ± 0.6, 35.5 ± 0.6, 37.5 ± 0.7, 59.3 ± 0.6

---

CCN=C=NC(C)=O < CC(=O)NC1=NC1C < CC(=O)/N=C1/NC1C < C/C(O)=N\C1=NC1C < C=C(O)NC1=NC1C
0.0, 14.2 ± 0.6, 23.3 ± 0.6, 26.5 ± 0.6, 35.7 ± 0.6

---

COC(=N)C1(S)CCNC1 < COC1(N)CNCCC1=S < COC1(N)CNCC=C1S < C=C[C@H](S)[C@@](N)(C=N)OC < C=NCC/C(S)=C(/N)OC
0.0, 4.1 ± 0.7, 7.0 ± 0.7, 21.4 ± 0.7, 23.2 ± 0.7

---

CCC(=O)/C(S)=C(\N)C(C)S < CCC(=O)C(=S)[C@H](N)[C@H](C)S < CCC1=C([S-])C(N)C(C)[SH+]O1
0.0, 11.7 ± 0.8, 66.5 ± 0.8

---

C/C=C/C(=O)Cl < CC1C=C(Cl)O1 < CC1=[O+][C-](Cl)C1
0.0, 34.8 ± 0.4, 75.1 ± 0.4